Easiest reactions found, calculated (electronic energies, gas phase; reactants and products apart; closed-shell steps only; ±0.5 kcal/mol)

{
 "reactant": "CP(C)C.OCS",
 "reactions_kcal_mol": [
  {
   "product": "C.CP(C)OCS",
   "reaction_energy": -11.0,
   "barrier": 71.2
  }
 ]
}